Ring opening, calculated (gas phase, electronic energies)

barrier, reaction energy in kJ/mol
O[C]C1=CS1 → OC#CC=S: 2 ± 2, -213 ± 1
C=C(C1=CN(N)[C@@H]1F)[C@H](P)Cl → C=C(C(/C=N/N)=C\F)C(P)Cl: 82 ± 3, -61 ± 3
CCC1N=CC1=O → CC/C=N/C=C=O: 128 ± 2, -4 ± 2
O=C1N=C=CC2=C1OC2 → N#C/C=C1/COC1=C=O: 4 ± 3, -76 ± 3
CCC(N=C=O)N1ON1C → CCC(N=C=O)/[N+]([O-])=N/C: 123 ± 9, -193 ± 3
CC1=C[C@@H](C)[C@@H]1CCCS → C/C=C/C(C)=C/CCCS: 143 ± 3, -38 ± 3
BrC[SiH2]C1=CC=COC1 → C=C(/C=C\C=O)[SiH2]CBr: 100 ± 3, 30 ± 3
CCC1(F)CC=N1 → C=C/N=C(/F)CC: 132 ± 2, -34 ± 2
CC1=N[C@@H]2O[C@]12N=S → CC#[N+]C1O/C1=N/[S-]: 118 ± 9, 66 ± 9
C[C@@]1(N)C=N[C@H]1CN → C/C(N)=C\N=C\CN: 114 ± 2, -57 ± 2
N#CC1=C[C@@H]2C[C@H]12 → N#CC1=CCC=C1: 118 ± 9, -194 ± 2
CC1=CN2OC12N=O → Cc1cnoc1N=O: 96 ± 9, -284 ± 2
S=C(Cl)C1=COC1 → C=C(C=O)C(=S)Cl: 113 ± 2, -76 ± 2